Computed reactions and barriers (electronic energies, gas phase; machine-learned potential, ±3 kJ/mol)

C1O[CH2:2][O:3][NH:4]C1=[CH2:1]>>C(O[CH:2]=[O:3])C([CH3:1])=[NH:4]
broken C2–H5, O3–N4; formed C1–H5
barrier 153 kJ/mol, ΔE = -232 kJ/mol